N#CCC=O with 6 partners: lowest computed barriers found (gas phase, electronic energies; relative to separate molecules; products in contact; from a machine-learned potential, ±0.6 kcal/mol)

barrier and reaction energy in kcal/mol
dimethylborane → CB(C)N=CCC=O   10   -37
formic acid → N=C(CC=O)OC=O   22   -2
methanol → COC(O)CC#N   28   -18
N,N-dimethylvinylamine → CC=[N+](C)C.N#C/C=C\[O-]   13   0
boron trifluoride → O=CC/C(F)=N/B(F)F   34   12
methanethiol → CSC(O)CC#N   32   -17